Easiest reactions found, calculated (gas phase, no zero-point energy; products apart; closed-shell steps only)

Start: CCOC1(CC)[SiH2]C(=O)P1
→ CCOC(=P)CC.O=C=[SiH2]: barrier 37.3 ± 0.7 kcal/mol   reaction energy 27.3 ± 0.7 kcal/mol
→ CCOC([SiH3])(CC)P=C=O: barrier 49.5 ± 0.7 kcal/mol   reaction energy -3.3 ± 0.7 kcal/mol
→ CCOC(P)(CC)[SiH]=C=O: barrier 52.0 ± 0.8 kcal/mol   reaction energy 13.4 ± 0.7 kcal/mol
→ C/C=C1/[SiH2]C(=O)P1.CCO: barrier 62.0 ± 0.7 kcal/mol   reaction energy 10.0 ± 0.7 kcal/mol

---

Start: CC[C@@]1(P)C[C@H]1C
→ CCCC(=P)CC: barrier 66.6 ± 2.1 kcal/mol   reaction energy -7.9 ± 0.5 kcal/mol
→ CCC(=P)C(C)C: barrier 69.1 ± 0.5 kcal/mol   reaction energy -8.5 ± 0.5 kcal/mol

---

Start: C=NCC(=C)C(O)CCO
→ C=C1CN(C)C1(O)CCO: barrier 53.3 ± 2.1 kcal/mol   reaction energy 2.2 ± 0.7 kcal/mol
→ C=C1CNCOC1CCO: barrier 55.2 ± 0.7 kcal/mol   reaction energy -11.2 ± 0.7 kcal/mol
→ OCC/C(O)=C1/CCNC1: barrier 56.6 ± 2.1 kcal/mol   reaction energy -17.2 ± 0.7 kcal/mol
→ C=NC[C@@]1(C)OCC[C@H]1O: barrier 57.6 ± 0.7 kcal/mol   reaction energy -15.4 ± 0.7 kcal/mol
→ C=CO.C=NC/C(C)=C/O: barrier 63.2 ± 0.7 kcal/mol   reaction energy 18.7 ± 0.7 kcal/mol
→ OCC[C@@H](O)[C@H]1C=NCC1: barrier 69.8 ± 0.7 kcal/mol   reaction energy -22.6 ± 0.7 kcal/mol
→ C#CC(O)CCO.C=NC: barrier 73.4 ± 0.7 kcal/mol   reaction energy 39.9 ± 0.7 kcal/mol
→ C=CCN=C.O=CCCO: barrier 91.6 ± 0.7 kcal/mol   reaction energy 15.6 ± 0.7 kcal/mol
→ C=NCC(=C)C(C)O.C=O: barrier 96.5 ± 0.7 kcal/mol   reaction energy 19.8 ± 0.7 kcal/mol

---

Start: C=CC1(C(=O)CO)CNO1
→ C=CC(=O)C(=O)CO.C=N: barrier 40.0 ± 2.1 kcal/mol   reaction energy -30.0 ± 0.7 kcal/mol
→ C[C@@H]1OCC(=O)[C@@]12CNO2: barrier 62.2 ± 0.7 kcal/mol   reaction energy -9.1 ± 0.7 kcal/mol
→ C[C@@H]1[C@@H](O)C(=O)[C@@]12CNO2: barrier 63.5 ± 2.1 kcal/mol   reaction energy 3.4 ± 0.7 kcal/mol

---

Start: CC=C=C=C1NCOCC1=N
→ CC=C=CC1=NCOCC1=N: barrier 54.5 ± 0.8 kcal/mol   reaction energy -11.2 ± 0.8 kcal/mol
→ C=NC(=C=C=CC)C(=N)CO: barrier 66.5 ± 0.8 kcal/mol   reaction energy 5.0 ± 0.8 kcal/mol

---

Start: N=C(NS)OCO
→ O=C(NS)NCO: barrier 46.9 ± 0.5 kcal/mol   reaction energy -21.4 ± 0.5 kcal/mol
→ N/C(=N/S)OCO: barrier 48.4 ± 0.5 kcal/mol   reaction energy -0.6 ± 0.5 kcal/mol
→ C=O.N=C(O)NS: barrier 51.8 ± 0.5 kcal/mol   reaction energy 13.4 ± 0.5 kcal/mol
→ N=C([N-]S)[OH+]CO: barrier 56.5 ± 0.5 kcal/mol   reaction energy 50.6 ± 0.5 kcal/mol
→ N=C=NS.OCO: barrier 59.3 ± 0.5 kcal/mol   reaction energy 26.2 ± 0.5 kcal/mol
→ N#CNS.OCO: barrier 68.7 ± 0.5 kcal/mol   reaction energy 22.9 ± 0.5 kcal/mol